Calculated reactions, lowest barriers found (gas phase, electronic energies; products apart; closed-shell steps only; machine-learned potential)

reaction, reaction energy, barrier (kcal/mol)
CB1SCC(CNO)C1=O>>CB1ONCC(C=O)CS1,-22.5 ± 0.7,44.6 ± 0.7
CB1SCC(CNO)C1=O>>CB1SCC(C=N)C1=O.O,-25.7 ± 0.7,60.1 ± 0.7
CB1SCC(CNO)C1=O>>CB1SCC(CNO)=C1O,-3.3 ± 0.7,66.0 ± 0.7
CB1SCC(CNO)C1=O>>C=NO.CB1SCCC1=O,13.2 ± 0.7,93.5 ± 0.8
CC/C(CCN)=C(\C)C(=O)F>>C=C(CC)C(C)C(=O)F.C=N,24.5 ± 0.8,54.3 ± 0.8
CC/C(CCN)=C(\C)C(=O)F>>CC[C@H]1C[C@H](N)[C@@]1(C)C(=O)F,1.7 ± 0.8,61.6 ± 0.8
CC/C(CCN)=C(\C)C(=O)F>>C=C/C(CC)=C(/C)C(=O)F.N,13.3 ± 0.8,63.1 ± 0.8
CC/C(CCN)=C(\C)C(=O)F>>C.C=C(CCN)C(=C)C(=O)F,22.3 ± 0.8,80.1 ± 2.1
CC/C(CCN)=C(\C)C(=O)F>>C/C=C(CCN)/C(C)=C(/O)F,23.3 ± 0.8,98.6 ± 0.8
C=C1C(N)=C(C)CSC1C>>CC1=CSC(C)C(C)=C1N,-3.7 ± 0.7,57.9 ± 0.7
C=C1C(N)=C(C)CSC1C>>C[C@H]1SC[C@@]2(C)C(=N)[C@@]12C,17.8 ± 0.7,63.7 ± 2.1
NC1=CC(F)C=C1>>NC1=CCC(F)=C1,-2.6 ± 0.5,33.7 ± 0.5
NC1=CC(F)C=C1>>NC1=CC=C(F)C1,-1.0 ± 0.5,37.1 ± 0.5
NC1=CC(F)C=C1>>NC1=CC=CC1F,0.3 ± 0.5,59.8 ± 0.5
NC1=CC(F)C=C1>>N=C1C[C@H]2[C@@H](F)[C@@H]12,26.9 ± 0.5,92.2 ± 0.7
NC1=CC(F)C=C1>>N=C1[C@H]2[C@@H](F)C[C@@H]12,37.6 ± 0.5,121.0 ± 0.5
C[C@]12C[C@@]1(CCl)CO2>>C=C1COC(C)(Cl)C1,-34.0 ± 0.6,27.8 ± 0.6
C[C@]12C[C@@]1(CCl)CO2>>CC(=O)C1(CCl)CC1,-30.4 ± 0.6,62.2 ± 0.6
C[C@]12C[C@@]1(CCl)CO2>>C=O.CC1=C(CCl)C1,31.2 ± 0.6,67.0 ± 2.1
C[C@]12C[C@@]1(CCl)CO2>>C=C1CC1(CO)CCl,-0.7 ± 0.6,72.4 ± 0.6
C=CC1COC(C)=CC1=O>>CC1(C=C=O)CC=CCO1,12.0 ± 0.4,61.8 ± 0.4
C=CC1COC(C)=CC1=O>>C=C1[C@H]2COC(C)=C[C@@]12O,38.2 ± 0.4,82.3 ± 0.4
C=CC1COC(C)=CC1=O>>C=CC(C=O)C(=O)/C=C/C,13.7 ± 0.4,86.5 ± 0.4